C=CC(F)(F)F with 10 partners: lowest calculated barriers found (gas phase, electronic energies; relative to separate molecules; closed-shell steps only; ±0.8 kcal/mol)

| partner | products | barrier (kcal/mol) | reaction energy (kcal/mol) |
|---|---|---|---|
| hydrogen cyanide | F/C=N\CC=C(F)F | 64 | 6 |
| formonitrile oxide | FC(F)(F)C1C=NOC1 | 12 | -44 |
| isoprene | CC1=CCC(C(F)(F)F)CC1 | 21 | -48 |
| methylborane | CBC(C)C(F)(F)F | -3 | -38 |
| ammonia | NCCC(F)(F)F | 44 | -18 |
| aniline | NC1=C[C@H]2C=C[C@@H]1C[C@@H]2C(F)(F)F | 33 | -2 |
| 1-methoxybutadiene | CO[C@H]1C=CC[C@H](C(F)(F)F)C1 | 22 | -44 |
| cyclopentadiene | FC(F)(F)[C@H]1C[C@H]2C=C[C@@H]1C2 | 16 | -31 |
| phosphoric acid | O=P(O)(O)OCCC(F)(F)F | 28 | -16 |
| ozone | FC(F)(F)C1COOO1 | 6 | -54 |